Easiest reactions found, calculated (gas phase, no zero-point energy; products apart)

FC(=C=C=C=S)C1CC1

| product | barrier (kJ/mol) | reaction energy (kJ/mol) | kind |
|---|---|---|---|
| FC1=CCCC1=C=C=S | 171 ± 9 | -163 ± 3 | [1,3] shift of a group |
| FC(C#CC=S)=C1CC1 | 269 ± 3 | 15 ± 3 | [1,5] hydrogen shift |
| FCCC=C=C=C=C=S | 314 ± 9 | -17 ± 3 |  |
| F.S=C=C=C=C=C1CC1 | 328 ± 9 | 97 ± 3 | loss of hydrogen fluoride |